Lowest calculated barriers found (electronic energies, gas phase; reactants and products apart; closed-shell steps only)

**C=NN1C/C(=C/N)NC1=S**
1. C#N.N/C=C1/CN=C(S)N1; Ea = 169 ± 3 kJ/mol; ΔE = -6 ± 3 kJ/mol

**C=C1C=NCC1F**
1. C=C1C=CN=C1.F; Ea = 252 ± 2 kJ/mol; ΔE = 35 ± 2 kJ/mol
2. FCC1=CCN=C1; Ea = 263 ± 2 kJ/mol; ΔE = -7 ± 2 kJ/mol
3. C=N/C=C1/CC1F; Ea = 327 ± 3 kJ/mol; ΔE = 180 ± 2 kJ/mol
4. C=C1[C]NCC1F; Ea = 332 ± 2 kJ/mol; ΔE = 139 ± 2 kJ/mol
5. CC1=CN=CC1F; Ea = 335 ± 2 kJ/mol; ΔE = 14 ± 2 kJ/mol
6. [C-]#[N+]CC(F)C=C; Ea = 362 ± 2 kJ/mol; ΔE = 85 ± 2 kJ/mol
7. F[C@H]1C=N[C@@H]2C[C@H]12; Ea = 379 ± 9 kJ/mol; ΔE = 39 ± 2 kJ/mol
8. C=C=C/N=C\CF; Ea = 439 ± 2 kJ/mol; ΔE = 157 ± 2 kJ/mol

**BC=C=CC=C.OC(P)CF**
1. B/C=C/C=C\CPC(O)CF; Ea = 129 ± 3 kJ/mol; ΔE = -157 ± 3 kJ/mol

**C1=C/C(=C\C2CC2)[O+]=C1**
1. C=CC/C=C1\C=CC=[O+]1; Ea = 133 ± 2 kJ/mol; ΔE = 14 ± 2 kJ/mol
2. CCC=C=C1C=CC=[O+]1; Ea = 192 ± 2 kJ/mol; ΔE = 51 ± 2 kJ/mol

**N[C@@H](Cl)[C@H](N)F.[O-]C1=C=[NH+]NC1**
1. N[C@H](F)[C@@](N)(Cl)[C@H]1NNCC1=O; Ea = 90 ± 4 kJ/mol; ΔE = -216 ± 4 kJ/mol

**COC(C)C1COC1**
1. C=CC(C)OC.C=O; Ea = 275 ± 8 kJ/mol; ΔE = 39 ± 1 kJ/mol
2. C=CC1COC1.CO; Ea = 292 ± 1 kJ/mol; ΔE = 81 ± 1 kJ/mol
3. CO/C=C/C(C)OC; Ea = 335 ± 1 kJ/mol; ΔE = -13 ± 1 kJ/mol
4. COC(C)[C-]1C[OH+]C1; Ea = 364 ± 1 kJ/mol; ΔE = 351 ± 1 kJ/mol
5. C=C(CO)C(C)OC; Ea = 382 ± 1 kJ/mol; ΔE = -45 ± 1 kJ/mol